[1,3] hydrogen shift: 15 computed examples (gas phase, electronic energies; closed-shell steps only; machine-learned potential, ±0.5 kcal/mol)

barrier, reaction energy in kcal/mol
N#CC=C=CCO | N#C/C=C\C=C\O | 57 | -24
FCC=C=Cc1cccs1 | F/C=C/C=C/c1cccs1 | 64 | -17
CNC1=NC(NCS)C1 | CNC1=NC([NH2+]C[S-])C1 | 34 | 20
NCC(N)CBr | NCC([NH3+])[CH-]Br | 67 | 57
CC(C)(C)C=C=CO | CC(C)(C)/C=C\C=O | 51 | -19
FC(F)C=C=C[SiH3] | FC(F)=C/C=C\[SiH3] | 74 | -7
NC1=C=C(Cl)CCO1 | N=C1C=C(Cl)CCO1 | 26 | -40
CCNC1(CNCO)CO1 | CC[NH2+]C1(CNCO)[CH-]O1 | 70 | 64
O=C(O)C=C=CCl | OC(O)=C=C=CCl | 69 | 33
NC(=O)C=C=CCCl | N=C(O)C=C=CCCl | 48 | 13
CCC=C=CBr | C/C=C/C=C\Br | 67 | -17
CC1=NC(Cl)=C=NCC1 | C=C1CCN=C=C(Cl)N1 | 64 | 1
C#CCC=C=CNC(C)=O | C#CC/C=C\C=N\C(C)=O | 63 | -8
C=C(C)C=C=CCCO | C=C(C)/C=C\C=C/CO | 72 | -10
CC(=O)OC=C=COC(C)=O | C=C(O)OC=C=COC(C)=O | 80 | 28